Isomers, calculated energies in kcal/mol (gas phase, electronic energies; best shapes found; from a machine-learned potential, ±0.6 kcal/mol)

CC1=CC(=N)C(C)(C)S1  0.0
CC#CC(=N)C(C)(C)S  38.0
C=C=C=C(N)C(C)(C)S  50.3

---

C/C=C(/C=S)SN  0.0
CCC(=C=S)SN  4.2
CC/C(=C\[S-])[S+]=N  10.8
CCC1([C-]=S)[NH2+]S1  67.2

---

C[C@@H]1CC[C@H](Cl)[C@H]1CN  0.0
C=C[C@@H](CN)[C@H](C)CCl  19.0
C[C@H](CCl)[C@@H]1CN[C@H]1C  23.0

---

C=C1CCOC12NCNO2  0.0
C=NOC1(N)OCCC1=C  0.4
C=NO/C(N)=C(/C)CC=O  5.0
C=NOC(=N)C(=C)CCO  7.0
NC1=C(CCN=O)CCO1  8.2